Lowest calculated barriers found (gas phase, electronic energies)

C/C=C/CPC
* C=CC(C)PC, activation energy 51 ± 1 kcal/mol, ΔE +2 ± 1 kcal/mol  ([1,3] shift of a group)
* CCC1CP1C, activation energy 56 ± 1 kcal/mol, ΔE -3 ± 1 kcal/mol
* CC1CCP1C, activation energy 58 ± 2 kcal/mol, ΔE -4 ± 1 kcal/mol
* CC1CCPC1, activation energy 91 ± 1 kcal/mol, ΔE -16 ± 1 kcal/mol